Computed reactions, easiest found (gas phase, no zero-point energy; reactants and products apart; closed-shell steps only)

reaction, barrier, reaction energy (kcal/mol)
N=C1C(=N)C1Br.S=C=C1CO1>>N=C1/C(=[NH+]\C([S-])=C2/CO2)C1Br,5.5 ± 0.8,-19.2 ± 2.7
N=C1C(=N)C1Br.S=C=C1CO1>>N=C1[C@@H](Br)[C@@]12NCC(=O)C2=S,16.0 ± 2.1,-87.3 ± 0.8
N=C1C(=N)C1Br.S=C=C1CO1>>N=C1[C@@H](Br)[C@]1(N)[C@]12S[C@H]1C2=O,41.6 ± 0.8,-48.5 ± 0.8
C[BH2-][NH+](CC(C)=O)C(C)=O>>CBN(CC(C)O)C(C)=O,28.3 ± 0.7,-29.0 ± 0.7
C[BH2-][NH+](CC(C)=O)C(C)=O>>BN(CC(C)=O)C(C)=O.C,36.3 ± 0.7,-12.7 ± 0.7
C[BH2-][NH+](CC(C)=O)C(C)=O>>C[BH2-][NH+]1C=C(C)OC1(C)O,46.6 ± 0.7,9.1 ± 0.7
C[BH2-][NH+](CC(C)=O)C(C)=O>>CBNC(C)=O.CC(C)=O,76.0 ± 0.7,-27.2 ± 0.7
C[BH2-][NH+](CC(C)=O)C(C)=O>>C=C=O.C[BH2-][NH2+]CC(C)=O,76.4 ± 0.7,28.8 ± 0.7
CC1(NN)CCP1>>C/C(CCP)=N\N,42.1 ± 0.5,-8.3 ± 0.5
CC1(NN)CCP1>>CC(=N)CCPN,52.0 ± 0.5,-37.2 ± 0.5
CC1(NN)CCP1>>C=C.CC(=P)NN,67.5 ± 2.1,21.1 ± 0.5
CC1(NN)CCP1>>C=C(C)NN.C=P,73.7 ± 2.1,27.3 ± 0.5
CNB(C)CO.CP1CC1>>CNB(C)CCP(C)CO,63.3 ± 0.7,-22.9 ± 0.7
CNB(C)CO.CP1CC1>>CB(N)CO.CC1CP1C,112.3 ± 2.2,-9.5 ± 0.7
C=C[BH-]1[SH+]C1P>>C=CB1SC1P.[H][H],27.5 ± 0.4,12.9 ± 0.4
C=C[BH-]1[SH+]C1P>>C[C@@H]1BS[C@H]1P,35.2 ± 0.4,-19.7 ± 0.4
C=C[BH-]1[SH+]C1P>>CC1[BH-]2C(P)[S+]21,44.7 ± 0.4,-8.7 ± 0.4
C=C[BH-]1[SH+]C1P>>C=CBC=P.S,47.8 ± 0.5,19.3 ± 0.4
CSC(=O)/C=C/C(O)C(=O)O>>CSC(=O)C/C=C/O.O=C=O,43.7 ± 0.8,-5.2 ± 0.8
CSC(=O)/C=C/C(O)C(=O)O>>CSC(=O)C/C=C\O.O=C=O,47.4 ± 0.8,-6.6 ± 0.8
CSC(=O)/C=C/C(O)C(=O)O>>CSC(=O)/C=C/C1OC1(O)O,55.0 ± 0.8,30.5 ± 0.8
CSC(=O)/C=C/C(O)C(=O)O>>C=S.O=C=CCC(O)C(=O)O,60.2 ± 0.8,39.2 ± 0.8